Partners for CC(=O)OCc1ccc(Cl)cc1: lowest calculated barriers found (electronic energies, gas phase; relative to separate molecules; ±4 kJ/mol)

| partner | products | barrier (kJ/mol) | reaction energy (kJ/mol) |
|---|---|---|---|
| ozone | CC(=O)OCC1=CC=C(Cl)[C@H]2OOO[C@@H]12 | 58 | -94 |
| phosphaethene | CC(=O)OCC1=C[C@H]2CP[C@@H]1C=C2Cl | 74 | -37 |
| hydrogen chloride | CC(O)(Cl)OCc1ccc(Cl)cc1 | 87 | 25 |
| methyl hydroperoxide | COOC(C)(O)OCc1ccc(Cl)cc1 | 152 | -2 |
| furan | CC(=O)OC[C@@]12C=C[C@@](Cl)(C=C1)[C@H]1OC=C[C@H]12 | 178 | 62 |
| cyclopentadiene | O=C(CC1C=CCC1)OCc1ccc(Cl)cc1 | 222 | -75 |